Calculated reactions (gas phase, no zero-point energy; relative to the pair in contact; ±1.9 kJ/mol)

CC(=O)[O-].CC(C)/C=C/C=O
* CC(=O)OC(/C=C/[O-])C(C)C, barrier 58 kJ/mol
* C=C([O-])OC(O)/C=C/C(C)C, barrier 166 kJ/mol

* * *

CC#C/C=C/C=O.CC(=O)[O-]
* C=C=C=C/C=C\[O-].CC(=O)O, barrier 33 kJ/mol
* C/[C-]=C(/C=C/C=O)OC(C)=O, barrier 83 kJ/mol
* CC#C/C=C/C(C)[O-].O=C=O, barrier 175 kJ/mol

* * *

CC#[O+].O=C/C=C/CCl
* CC(=[OH+])C(C=C=O)CCl, barrier 162 kJ/mol

* * *

Nc1ccc(/C=C/C=O)cc1.[NH4+]
* N.[NH3+]c1ccc(/C=C/C=O)cc1, barrier 4 kJ/mol